Addition: 15 computed examples (gas phase, no zero-point energy; relative to separate molecules; closed-shell steps only; machine-learned potential, ±0.8 kcal/mol)

(barrier, reaction energy; kcal/mol)
C=C1CC(=O)S1.CC=C=NCF>>CC/C(CC1=CC(=O)S1)=N\CF  42.3  -25.7
C=COC(C)Br.F[C@@H]1C[C@@H]1S>>C[C@H](O[C@@H](C)Br)S[C@H]1C[C@H]1F  38.6  -26.8
C=C=C(Cl)CO.CCC(C)C#N>>C=C(/N=C/C(C)CC)/C(Cl)=C/O  38.8  -24.0
C#CC(S)NC.CC(S)C#CS>>C=C(C(=C=S)[C@@H](C)S)[C@@H](S)NC  18.9  -56.0
CC(S)N(C)F.[O-]B1COC1=[SH+]>>C[C@@H](S[C@@]1(S)OCB1O)N(C)F  22.5  -37.3
CS/C=C(\N)Cl.N#CC1(F)CN1>>CSC[C@@](N)(Cl)N1C[C@]1(F)C#N  36.4  -15.9
CC/C(F)=N/C.NOC1=CNC1>>CC[C@@](F)(NC)[C@]1(ON)C=NC1  30.5  -23.2
C=C(CC)CF.S[C@@H]1[C@H]2B[C@@H]12>>CC[C@@](C)(CF)B1[C@@H]2[C@@H](S)[C@H]12  16.1  -30.6
C=NCCS.O=CC/C=C/O>>O/C=C/CCOC/N=C/CS  35.9  -9.8
C/C=C(\F)Cl.C/N=C(/O)C=S>>C=C[C@@](F)(Cl)[C@@](O)(C=S)NC  32.5  -15.0
CCSCCS.O=C(S)CCF>>CCSCCSC(O)(S)CCF  38.2  -1.9
C#CC1CC=N1.C1=NPNCS1>>C=C(C1CC=N1)P1N=CSCN1  40.7  -46.2
C1=C2CN=NC12.C=C(CC)CN>>CC[C@@H](CN)CN1N=CC2=C[C@H]21  44.2  -23.8
CC#CC(C)F.O=CCN1C=N1>>C=C=C(C(C)F)N1CN1CC=O  33.9  -30.1
C=C1OC(Cl)S1.NC=O>>N=COC[C@@H]1O[C@@H](Cl)S1  65.2  -0.1